Lowest calculated barriers found (electronic energies, gas phase; reactants and products apart; closed-shell steps only; from a machine-learned potential)

reactant: C=C(O)C(C)(Br)C=N
product: C#N.C/C(O)=C(\C)Br
barrier: 1.72 ± 0.02 eV
reaction energy: 0.24 ± 0.02 eV

reactant: C=C(O)C(C)(Br)C=N
product: Br.C=C(O)C(=C)C=N
barrier: 1.85 ± 0.09 eV
reaction energy: 0.66 ± 0.03 eV

reactant: C=C(O)C(C)(Br)C=N
product: CC(=O)C(C)(Br)C=N
barrier: 2.57 ± 0.02 eV
reaction energy: -0.48 ± 0.02 eV

reactant: C=C(O)C(C)(Br)C=N
product: C=C(O)C(C=N)CBr
barrier: 2.95 ± 0.02 eV
reaction energy: 0.08 ± 0.02 eV

reactant: C=C(O)C(C)(Br)C=N
product: C[C@]1(Br)C=NC[C@@H]1O
barrier: 4.07 ± 0.03 eV
reaction energy: -0.47 ± 0.02 eV

reactant: C=C(O)C(C)(Br)C=N
product: C=C=O.CC(Br)C=N
barrier: 4.10 ± 0.03 eV
reaction energy: 0.70 ± 0.02 eV

reactant: C=C(O)C(C)(Br)C=N
product: C[C@]1(Br)C=NC[C@H]1O
barrier: 4.20 ± 0.03 eV
reaction energy: -0.51 ± 0.02 eV

reactant: CSC(C=O)/C=C\N
product: CS.N=C/C=C/C=O
barrier: 1.59 ± 0.03 eV
reaction energy: 0.93 ± 0.02 eV

reactant: CSC(C=O)/C=C\N
product: C=O.CS/C=C/C=N
barrier: 2.55 ± 0.03 eV
reaction energy: 1.15 ± 0.02 eV

reactant: CC[Si]1(C)CO1.O[C@H]1C=C[C@H]1P
product: CC[Si@]1(C)OC[C@@H]2[C@H](O)[C@H](P)[C@@H]21
barrier: 1.69 ± 0.04 eV
reaction energy: -2.69 ± 0.04 eV

reactant: BCC1(N)CCC=C1S
product: N[C@]12CB[C@H](CC1)[C@@H]2S
barrier: 0.74 ± 0.03 eV
reaction energy: -0.83 ± 0.03 eV

reactant: BCC1(N)CCC=C1S
product: BCC1(N)CCCC1=S
barrier: 2.69 ± 0.03 eV
reaction energy: -0.05 ± 0.03 eV

reactant: BCC1(N)CCC=C1S
product: BCC1=CCC=C1S.N
barrier: 3.09 ± 0.03 eV
reaction energy: 0.48 ± 0.03 eV

reactant: C[C@]1([SiH3])CC[C@H]1CF
product: C=C(C)[SiH3].C=CCF
barrier: 2.74 ± 0.09 eV
reaction energy: 0.93 ± 0.02 eV

reactant: C[C@]1([SiH3])CC[C@H]1CF
product: C/C([SiH3])=C/CCCF
barrier: 3.25 ± 0.09 eV
reaction energy: -0.18 ± 0.02 eV

reactant: C=C(C)O/C(=C\C)SCC
product: C=C.C=C(C)OC(=S)CC
barrier: 2.04 ± 0.03 eV
reaction energy: 0.67 ± 0.03 eV

reactant: C=C(C)O/C(=C\C)SCC
product: C=CC1(SCC)OC1(C)C
barrier: 2.25 ± 0.03 eV
reaction energy: 0.20 ± 0.03 eV

reactant: C=C(C)O/C(=C\C)SCC
product: C=C=C.CCSC(=O)CC
barrier: 2.40 ± 0.03 eV
reaction energy: 0.55 ± 0.03 eV

reactant: C=C(C)O/C(=C\C)SCC
product: C=CC.C=CC(=O)SCC
barrier: 2.81 ± 0.03 eV
reaction energy: 0.12 ± 0.03 eV

reactant: C=C(C)O/C(=C\C)SCC
product: C/C=C(\CC(C)=O)SCC
barrier: 2.95 ± 0.03 eV
reaction energy: -0.72 ± 0.03 eV

reactant: C=C(C)O/C(=C\C)SCC
product: C/C=C(\O)SCC.C=C=C
barrier: 3.57 ± 0.03 eV
reaction energy: 1.37 ± 0.03 eV

reactant: COC(C)(O)C=N
product: CO[C@]1(C)O[C@@H]1N
barrier: 1.67 ± 0.02 eV
reaction energy: 0.50 ± 0.02 eV

reactant: COC(C)(O)C=N
product: CC(=O)C=N.CO
barrier: 1.98 ± 0.02 eV
reaction energy: 0.53 ± 0.02 eV

reactant: COC(C)(O)C=N
product: C=C(C=N)OC.O
barrier: 2.99 ± 0.02 eV
reaction energy: 0.80 ± 0.02 eV

reactant: COC(C)(O)C=N
product: C=N.COC(C)=O
barrier: 3.51 ± 0.02 eV
reaction energy: 0.09 ± 0.02 eV

reactant: COC(C)(O)C=N
product: CC(O)=C=N.CO
barrier: 3.59 ± 0.02 eV
reaction energy: 1.62 ± 0.02 eV

reactant: COC(C)(O)C=N
product: C.COC(=O)C=N
barrier: 3.62 ± 0.02 eV
reaction energy: -0.09 ± 0.02 eV

reactant: COC(C)(O)C=N
product: COC(C)=C=N.O
barrier: 3.63 ± 0.02 eV
reaction energy: 1.39 ± 0.02 eV

reactant: FC(Cl)(Cl)C#COCCl
product: FC(Cl)=C=C(Cl)OCCl
barrier: 1.88 ± 0.03 eV
reaction energy: -0.39 ± 0.03 eV

reactant: FC(Cl)(Cl)C#COCCl
product: O=C=C(CCl)C(F)(Cl)Cl
barrier: 2.15 ± 0.09 eV
reaction energy: -1.91 ± 0.03 eV

reactant: FC(Cl)(Cl)C#COCCl
product: F/C(Cl)=C(\Cl)[C]OCCl
barrier: 2.27 ± 0.03 eV
reaction energy: 0.58 ± 0.03 eV

reactant: FC(Cl)(Cl)C#COCCl
product: FC(=C=C(Cl)Cl)OCCl
barrier: 2.31 ± 0.03 eV
reaction energy: -0.45 ± 0.03 eV

reactant: FC(Cl)(Cl)C#COCCl
product: FC([C]OCCl)=C(Cl)Cl
barrier: 3.01 ± 0.03 eV
reaction energy: 0.77 ± 0.03 eV